Isomers by computed energy, kJ/mol (gas phase, electronic energies; best shapes found)

N=C1CC(N)C1 < C=CC(=C)NN < NN[C@]12C[C@H]1C2 < C=CC[C]NN
0, 77 ± 2, 215 ± 2, 227 ± 2

---

NC(=S)C(Cl)C=O < N/C(S)=C(/Cl)C=O < N=C1S[C@@H](O)[C@H]1Cl < N=C(S)C(Cl)C=O < NC1=C(Cl)C(O)S1
0, 16 ± 2, 50 ± 2, 52 ± 2, 74 ± 2

---

C=NC(=C)C(N)C(=O)CC < CCC(=O)C(N)C1=NCC1 < CC[C@@]1(O)N[C@@H]1C1=NCC1
0, 3 ± 3, 79 ± 3

---

F[B-](F)(F)[O+]1C=COC1 < F[B-](F)(F)/[O+]=C/C1CO1 < FB(F)O[C@@H](F)[C@@H]1CO1
0, 16 ± 3, 34 ± 3

---

C=C/C(N)=C/CC(=O)Cl < C=C[C@@]1(N)O[C@]2(Cl)C[C@H]12 < C[C@H]1N[C@@]12O[C@]1(Cl)C[C@H]21
0, 187 ± 3, 253 ± 3

---

ClC1(Cl)C=C2OCCC=C2N1 < C=C/C=C(/N)C(=O)C=C(Cl)Cl < NC1=C(C=C(Cl)Cl)OCC=C1 < NC1=CCCOC1=C=C(Cl)Cl < N/C(C#CC(Cl)Cl)=C/CC=O < C=C/C=C(/N)C(O)=C=C(Cl)Cl < N=C=CCCOC#CC(Cl)Cl
0, 78 ± 3, 82 ± 3, 139 ± 3, 164 ± 3, 180 ± 3, 305 ± 3

---

NC1CPSC1 < NC1C[PH](=S)C1 < C=C(N)CPS < CPSCC=N < CSPCC=N < NC(C=P)CS < [NH3+]C1[CH-]PSC1 < [NH3+]C1[CH-]SPC1
0, 22 ± 2, 49 ± 2, 63 ± 2, 71 ± 2, 136 ± 2, 222 ± 2, 242 ± 2

---

C[C@@H]1CO[C@@](C)(N)O1 < CC(=N)OC(C)CO < CC(=N)OCC(C)O
0, 10 ± 2, 14 ± 2

---

CC(=O)N1CC=C(C)C1C < CC1=N[C@]2(C)CC[C@@]1(C)O2 < C=C[C@@]1(C)OC(C)=N[C@@H]1C < C=CC(C)/C(C)=N\C(C)=O
0, 24 ± 3, 60 ± 3, 81 ± 3

---

CCN=S=O < CC[N+](=O)[S-] < CCN1OS1
0, 129 ± 2, 247 ± 1